Calculated reactions (electronic energies, gas phase; relative to separate molecules; products apart, ions in contact; closed-shell steps only)

CC(C)[C:1](C)=[O:2].CC(F)(CCl)[PH2:3] → CC(C)[C@@H:1](C)[O:2][PH:3][C@@](C)(F)CCl (addition): broken P3–H4; formed C1–H4, O2–P3; barrier 57.2 ± 0.9 kcal/mol, ΔE = -18.6 ± 0.8 kcal/mol

CC(F)(CCl)[PH2:3].C[C:1](=O)[CH:2](C)C → CC(F)(CCl)[PH:3][C:1](C)=O.C[CH2:2]C (exchange): broken C1–C2, P3–H4; formed C1–P3, C2–H4; barrier 77.5 ± 0.9 kcal/mol, ΔE = 1.0 ± 0.8 kcal/mol

CC(F)(P)[CH2:3]Cl.C[C:1](=O)[CH:2](C)C → C[C@@](F)(P)[C@H:3](Cl)[C:1](C)=O.C[CH2:2]C (exchange): broken C1–C2, C3–H4; formed C1–C3, C2–H4; barrier 89.1 ± 0.8 kcal/mol, ΔE = 3.8 ± 0.8 kcal/mol

C[CH2:1]N=[C:2]=S.O=C(S)[C:4](Cl)=[CH2:3] → C/[CH:1]=N/[C:2](=S)[C:4](Cl)(C(=O)S)[CH3:3] (addition): broken C1–H5; formed C2–C4, H5–C3; barrier 41.8 ± 0.9 kcal/mol, ΔE = -10.6 ± 0.8 kcal/mol

C=C(Cl)[C:3](S)=[O:4].C[CH2:1]N=[C:2]=S → C=C(Cl)[C:3](S)([C:2](=S)/N=[CH:1]/C)[OH:4] (addition): broken C1–H5; formed C2–C3, H5–O4; barrier 50.2 ± 0.8 kcal/mol, ΔE = 6.0 ± 0.8 kcal/mol

C[CH2:1]N=C=S.SC(C(Cl)=[CH2:2])=[O:3] → C[CH:1](N=C=S)[CH2:2]/C(Cl)=C(/S)[OH:3] (addition): broken C1–H4; formed C1–C2, H4–O3; barrier 55.9 ± 0.8 kcal/mol, ΔE = -10.3 ± 0.8 kcal/mol

O=C(S)[C:3](Cl)=[CH2:2].S=C=NC[CH3:1] → O=C(S)[CH:3](Cl)[CH2:2][CH2:1]CN=C=S (addition): broken C1–H4; formed C1–C2, H4–C3; barrier 83.9 ± 0.8 kcal/mol, ΔE = -22.7 ± 0.8 kcal/mol

O=[C:2]([OH:1])[N:3](C(O)=[O:4])C(F)F → O=[C:2]=[O:1].OC(=[N:3]C(F)F)[OH:4] (loss of carbon dioxide): broken O1–H5, C2–N3; formed O4–H5; barrier 15.1 ± 0.7 kcal/mol, ΔE = 8.1 ± 0.7 kcal/mol

O=[C:1](O)[N:2](C(O)=[O:3])C(F)F → O=[C:1](O)[O:3]/C(O)=[N:2]/C(F)F ([1,3] shift of a group): broken C1–N2; formed C1–O3; barrier 51.7 ± 0.7 kcal/mol, ΔE = 24.1 ± 0.7 kcal/mol

O=C(O)[N:3](C(F)F)[C:2](=O)[OH:1] → O=C(O)[NH:3]C(F)F.O=[C:2]=[O:1] (loss of carbon dioxide): broken O1–H4, C2–N3; formed N3–H4; barrier 52.8 ± 0.7 kcal/mol, ΔE = -9.5 ± 0.7 kcal/mol

O=C(O)[N:1]([C:2](=O)O)[CH:3](F)[F:4] → O=C(O)/[N:1]=[CH:3]/F.O=[C:2](O)[F:4] (fragmentation): broken N1–C2, C3–F4; formed C2–F4; barrier 74.4 ± 0.7 kcal/mol, ΔE = 26.1 ± 0.7 kcal/mol

N#C[NH:2]C(O)=[O:1] → N#C[N:2]=C(O)[OH:1] ([1,3] hydrogen shift): broken N2–H3; formed O1–H3; barrier 46.5 ± 0.4 kcal/mol, ΔE = 8.7 ± 0.4 kcal/mol

N#C[NH:3][C:2](=O)[OH:1] → N#C[NH2:3].O=[C:2]=[O:1] (loss of carbon dioxide): broken O1–H4, C2–N3; formed N3–H4; barrier 48.3 ± 0.4 kcal/mol, ΔE = -5.3 ± 0.4 kcal/mol

N#C[NH:3][C:2](=O)[OH:1] → N#C[N:3]=[C:2]=O.[OH2:1] (loss of water): broken O1–C2, N3–H4; formed O1–H4; barrier 54.5 ± 0.4 kcal/mol, ΔE = 22.4 ± 0.4 kcal/mol

N#[C:3][NH:2]C(O)=[O:1] → N#[C:3][O:1]C(O)=[NH:2] ([1,3] shift of a group): broken N2–C3; formed O1–C3; barrier 66.8 ± 0.4 kcal/mol, ΔE = 29.3 ± 0.4 kcal/mol

O=C(O)[NH:1]C#[N:2] → O=C(O)[N:1]=C=[NH:2] (rearrangement): broken N1–H3; formed N2–H3; barrier 84.8 ± 0.4 kcal/mol, ΔE = 6.8 ± 0.4 kcal/mol

C[N:2](C(O)=[O:1])[Si:3](C)(C)C → C/[N:2]=C(\O)[O:1][Si:3](C)(C)C ([1,3] shift of a group): broken N2–Si3; formed O1–Si3; barrier 25.4 ± 0.6 kcal/mol, ΔE = 7.7 ± 0.6 kcal/mol

C[Si](C)(C)[N:3](C)[C:2](=O)[OH:1] → C[Si](C)(C)[NH:3]C.O=[C:2]=[O:1] (loss of carbon dioxide): broken O1–H4, C2–N3; formed N3–H4; barrier 44.3 ± 0.6 kcal/mol, ΔE = 6.5 ± 0.6 kcal/mol

C[Si](C)(C)[N:2](C(O)=[O:1])[CH3:3] → C[Si](C)(C)/[N:2]=C(\O)[O:1][CH3:3] ([1,3] shift of a group): broken N2–C3; formed O1–C3; barrier 77.4 ± 0.6 kcal/mol, ΔE = 21.4 ± 0.6 kcal/mol

CSC1C(=[CH2:3])[NH:4]1.FC(F)(Cl)[CH:2]=[O:1] → CS[C@H]1C([CH2:3][C@H:2](C(F)(F)Cl)[OH:1])=[N:4]1 (addition): broken N4–H5; formed O1–H5, C2–C3; barrier 11.2 ± 0.8 kcal/mol, ΔE = -28.8 ± 0.8 kcal/mol

CS[CH:4]1NC1=[CH2:3].FC(F)(Cl)[CH:2]=[O:1] → CS[C:4]1=C([CH2:3][CH:2](C(F)(F)Cl)[OH:1])N1 (addition): broken C4–H5; formed O1–H5, C2–C3; barrier 39.0 ± 0.8 kcal/mol, ΔE = 0.2 ± 0.8 kcal/mol

CSC1NC1=[CH2:3].O=C[C:1](F)(Cl)[F:2] → CSC1[NH+]=C1[CH2:3][F:2].[O-]/C=[C:1](/F)Cl (halogen transfer): broken C1–F2; formed F2–C3; barrier 67.3 ± 2.2 kcal/mol, ΔE = 51.6 ± 2.2 kcal/mol

C=C1C(SC)[NH:4]1.O=[CH:1][C:2](F)(Cl)[F:3] → C=C1C(SC)[NH+:4]1[C:2](F)(Cl)[CH:1]([O-])[F:3] (two become one): broken C2–F3; formed C1–F3, C2–N4; barrier 68.1 ± 0.8 kcal/mol, ΔE = 20.4 ± 0.9 kcal/mol

CC1=C(S)[CH2:1][O:2][CH:3](C)[O:4]1 → CC(C(S)=[CH2:1])=[O:4].C[CH:3]=[O:2] (retro-[4+2] cycloaddition): broken C1–O2, C3–O4; barrier 35.8 ± 0.6 kcal/mol, ΔE = 13.3 ± 0.6 kcal/mol

CC1OCC([SH:2])=C([CH3:1])O1 → CC1OCC(=[S:2])C(=[CH2:1])O1.[H:3][H:4] (loss of hydrogen): broken C1–H3, S2–H4; formed H3–H4; barrier 59.4 ± 0.6 kcal/mol, ΔE = 38.5 ± 0.6 kcal/mol

CC1OCC(S)=[C:2]([CH3:1])[O:3]1 → CC(OCC(S)=[C:2]=[CH2:1])[OH:3] (rearrangement): broken C1–H4, C2–O3; formed O3–H4; barrier 85.3 ± 0.6 kcal/mol, ΔE = 31.3 ± 0.6 kcal/mol

BO[C@]1(C)[C@H:1]([CH3:2])[C@H:3]1F → BOC(C)([CH:1]=[CH2:2])[CH2:3]F (rearrangement): broken C1–C3, C2–H4; formed C3–H4; barrier 64.3 ± 0.6 kcal/mol, ΔE = -6.9 ± 0.6 kcal/mol

B[O:1][C@:2]1([CH3:3])[C@H](C)[C@H]1F → B[OH:1].C[C@@H]1[C@@H](F)[C:2]1=[CH2:3] (fragmentation): broken O1–C2, C3–H4; formed O1–H4; barrier 75.4 ± 0.6 kcal/mol, ΔE = 27.0 ± 0.6 kcal/mol

BO[C@]1(C)[C@H:1](C)[C@H:2]1[F:3] → BOC1(C)[C:1](C)=[CH:2]1.[FH:3] (loss of hydrogen fluoride): broken C1–H4, C2–F3; formed F3–H4; barrier 75.5 ± 0.6 kcal/mol, ΔE = 26.3 ± 0.6 kcal/mol

B[O:1][C@:2]1(C)[C@H](C)[C@H:3]1F → B[OH:1].CC1[C:2](C)=[C:3]1F (fragmentation): broken O1–C2, C3–H4; formed O1–H4; barrier 88.3 ± 0.6 kcal/mol, ΔE = 39.4 ± 0.6 kcal/mol

B[O:1][C@:2]1(C)[C@H](C)[C@H:3]1[F:4] → B[O:1][C@H:3]1[C@@H](C)[C@:2]1(C)[F:4] (rearrangement): broken O1–C2, C3–F4; formed O1–C3, C2–F4; barrier 105.5 ± 0.6 kcal/mol, ΔE = -1.1 ± 0.6 kcal/mol

CC=[C:1]=S.NCSC1=[CH:2]N1 → C/C=[C:1](\[S-])[CH:2]1[NH+]=C1SCN (addition): formed C1–C2; barrier 4.0 ± 0.7 kcal/mol, ΔE = -25.4 ± 2.1 kcal/mol

CC=[C:1]=[S:2].NCS[C:3]1=[CH:4]N1 → C/C=[C:1]1/[S:2][C@:3]2(SCN)N[C@H:4]12 ([2+2] cycloaddition): formed C1–C4, S2–C3; barrier 8.5 ± 0.7 kcal/mol, ΔE = -67.5 ± 0.7 kcal/mol

CNC(C)(N(C)[NH2:3])[C:1](=O)[Cl:2] → CNC1(C)N(C)[NH:3][C:1]1=O.[ClH:2] (loss of hydrogen chloride): broken C1–Cl2, N3–H4; formed C1–N3, Cl2–H4; barrier 26.9 ± 0.7 kcal/mol, ΔE = 14.6 ± 0.7 kcal/mol

CNC(C)(N(C)[NH2:3])[C:1](Cl)=[O:2] → CN[C@]1(C)N(C)[NH:3][C@@:1]1(Cl)[OH:2] (rearrangement): broken N3–H4; formed C1–N3, O2–H4; barrier 50.7 ± 0.7 kcal/mol, ΔE = 15.9 ± 0.7 kcal/mol

CN[C:1](C)([C:2](=O)Cl)[N:3](C)[NH2:4] → CN/[C:1](C)=[N:3]/C.O=[C:2](Cl)[NH2:4] (fragmentation): broken C1–C2, N3–N4; formed C2–N4; barrier 62.1 ± 0.7 kcal/mol, ΔE = -26.4 ± 0.7 kcal/mol

CNC(C)(C(=O)Cl)[N:1](N)[CH3:2] → CNC(C)(C(=O)Cl)[NH+:1](N)[CH2-:2] ([1,2] hydrogen shift): broken C2–H3; formed N1–H3; barrier 85.1 ± 0.7 kcal/mol, ΔE = 64.3 ± 0.7 kcal/mol

O=C(O)[N:1](c1ccnc[cH:4]1)[O:2][CH3:3] → O=C(O)/[N:1]=C1/C=CN=C[CH2:4]1.[O:2]=[CH2:3] (loss of formaldehyde): broken N1–O2, C3–H5; formed C4–H5; barrier 48.9 ± 1.0 kcal/mol, ΔE = 4.2 ± 0.8 kcal/mol

O=C(O)[N:1](c1ccnc[cH:4]1)[O:2][CH3:3] → O=C(O)/[N:1]=C1\C=CN=C[CH2:4]1.[O:2]=[CH2:3] (loss of formaldehyde): broken N1–O2, C3–H5; formed C4–H5; barrier 50.5 ± 0.9 kcal/mol, ΔE = 5.3 ± 0.8 kcal/mol

OC(=[O:1])[N:2](c1ccncc1)[O:3][CH3:4] → OC([OH:1])=[N:2]c1ccncc1.[O:3]=[CH2:4] (loss of formaldehyde): broken N2–O3, C4–H5; formed O1–H5; barrier 53.0 ± 0.8 kcal/mol, ΔE = -10.5 ± 0.8 kcal/mol

C[O:4][N:3](c1ccnc[cH:5]1)[C:1](O)=[O:2] → C[O:4][C@:1]1(O)[O:2][C@H:5]2C=NC=CC2=[N:3]1 (rearrangement): broken N3–O4; formed C1–O4, O2–C5; barrier 75.9 ± 2.2 kcal/mol, ΔE = 4.5 ± 0.8 kcal/mol

CON(C(=O)[OH:1])[c:2]1ccnc[cH:3]1 → CON1C(=O)[O:1][C@@H:3]2C=NC=C[C@@H:2]12 (rearrangement): broken O1–H4; formed O1–C3, C2–H4; barrier 99.4 ± 0.8 kcal/mol, ΔE = 35.9 ± 0.8 kcal/mol

COC(=[C:1]=C=S)[O:2][NH2:3] → COC([C:1](=C=S)[NH2:3])=[O:2] ([1,3] shift of a group): broken O2–N3; formed C1–N3; barrier 40.1 ± 2.1 kcal/mol, ΔE = -62.8 ± 0.6 kcal/mol

CO[C:1](O[NH2:3])=[C:2]=C=S → CO[C:1]1([CH:2]=C=S)O[NH:3]1 (rearrangement): broken N3–H4; formed C1–N3, C2–H4; barrier 40.2 ± 0.6 kcal/mol, ΔE = 3.2 ± 0.6 kcal/mol

COC(=C=[C:1]=[S:2])O[NH2:3] → COC1=C=[C:1]([SH:2])[NH:3]O1 (rearrangement): broken N3–H4; formed C1–N3, S2–H4; barrier 59.5 ± 0.6 kcal/mol, ΔE = 8.8 ± 0.6 kcal/mol

CO[C:1](=C=[C:2]=S)[O:3][NH2:4] → CO[C:1]#C[CH:2]=S.[O:3]=[NH:4] (fragmentation): broken C1–O3, N4–H5; formed C2–H5; barrier 69.0 ± 0.6 kcal/mol, ΔE = 51.7 ± 0.6 kcal/mol

NO[C:3](=C=[C:4]=S)[O:2][CH3:1] → NO[C:3]#C[CH:4]=S.[CH2:1]=[O:2] (loss of formaldehyde): broken C1–H5, O2–C3; formed C4–H5; barrier 70.9 ± 0.6 kcal/mol, ΔE = 40.9 ± 0.6 kcal/mol